Calculated barriers (gas phase, electronic energies; closed-shell steps only; from a machine-learned potential)

reaction, barrier (eV)
C[Si](C)(C)[C@@H](O)[C@H](O)CCCl -> C.C[Si]1(C)O[C@H]1[C@H](O)CCCl | 2.79 ± 0.03
C[Si](C)(C)[C@@H](O)[C@H](O)CCCl -> C[Si](C)(C)C(O)/C=C/CCl.O | 3.06 ± 0.03
C[Si](C)(C)[C@@H](O)[C@H](O)CCCl -> C[Si](C)(C)OC(CO)CCCl | 3.38 ± 0.03
C[Si](C)(C)[C@@H](O)[C@H](O)CCCl -> C[SiH](C)C.O/C=C(\O)CCCl | 3.53 ± 0.03
C[Si](C)(C)[C@@H](O)[C@H](O)CCCl -> C[Si](C)(C)C=O.OCCCCl | 4.20 ± 0.03
C[Si](C)(C)[C@@H](O)[C@H](O)CCCl -> CCCl.C[Si](C)(C)/C(O)=C/O | 4.59 ± 0.03
CCC[C@@H](O)[C@@H](O)S -> CCCC(O)C=S.O | 1.80 ± 0.02
CCC[C@@H](O)[C@@H](O)S -> CCCC(O)C=O.S | 2.33 ± 0.02
CC#C[C@@H](O)[C@@H](C)O -> CC=C=CO.CC=O | 2.14 ± 0.01
CC#C[C@@H](O)[C@@H](C)O -> C=CC(O)C#CC.O | 3.20 ± 0.01
CC#C[C@@H](O)[C@@H](C)O -> C=C=C=CC(C)O.O | 3.21 ± 0.02
CC#C[C@@H](O)[C@@H](C)O -> CC#C/C=C(\C)O.O | 3.27 ± 0.01
CC#C[C@@H](O)[C@@H](C)O -> C/C=C1/O[C@H]1[C@@H](C)O | 3.28 ± 0.01
CC#C[C@@H](O)[C@@H](C)O -> CC1=C[C@@H](O)[C@@H](C)O1 | 3.50 ± 0.01
CC#C[C@@H](O)[C@@H](C)O -> C#CC.CC(O)C=O | 3.65 ± 0.02
CC#C[C@@H](O)[C@@H](C)O -> CC#CC=O.CCO | 4.52 ± 0.01
C=CC[C@@H](O)[C@H](O)c1cccs1 -> C=CC.O=CC(O)c1cccs1 | 1.99 ± 0.04
C=CC[C@@H](O)[C@H](O)c1cccs1 -> C=CCC=O.O/C=C1\CC=CS1 | 2.38 ± 0.04
C#C[C@@H](O)[C@H](O)Cc1cccs1 -> C=C=CO.O=CCc1cccs1 | 2.20 ± 0.04
C#C[C@@H](O)[C@H](O)Cc1cccs1 -> C=C1O[C@H]1[C@H](O)Cc1cccs1 | 3.34 ± 0.04
C#C[C@@H](O)[C@H](O)Cc1cccs1 -> C#C/C=C(/O)Cc1cccs1.O | 3.42 ± 0.04
C#C[C@@H](O)[C@H](O)Cc1cccs1 -> O[C@@H]1C=CO[C@@H]1Cc1cccs1 | 3.58 ± 0.04
CC(C)[C@@H](O)[C@H](O)CCC#N -> CC(C)C(O)/C=C/CC#N.O | 3.22 ± 0.03
CC(C)[C@@H](O)[C@H](O)CCC#N -> CC(C)/C(O)=C\CCC#N.O | 3.40 ± 0.03
CC(C)[C@@H](O)[C@H](O)CCC#N -> C=C(O)C(O)C(C)C.C=C=N | 3.42 ± 0.03
CC(C)[C@@H](O)[C@H](O)CCC#N -> CCC.N#CCCC(O)C=O | 3.85 ± 0.03